Calculated relative energies of isomers, kcal/mol (gas phase, electronic energies; best shapes found; from a machine-learned potential, ±0.5 kcal/mol)

isomer,energy
C=C(C)C(=N)BC,0
CB1CC(C)C1=N,1
C=C(C)[BH-](C)C#[NH+],7
CC1(C)BCC1=N,9
CBC1=C(C)CN1,12

isomer,energy
C=CC(=C)/C=C/CO,0
C=CC(=C)C1CCO1,8
C1=C(C2CCO2)CC1,19